N#CC[SiH3] with 5 partners: lowest computed barriers found (gas phase, no zero-point energy; relative to separate molecules; ±0.4 kcal/mol)

barrier and reaction energy in kcal/mol
nitrone → CN1CN=C(C[SiH3])O1   15.1   -23.2
hydrogen cyanide → N=CN=C=C[SiH3]   42.0   +13.6
1,3-butadiene → C/C=C\C[SiH2]CC#N   29.4   -31.8
silane → [SiH3]C/C=N/[SiH3]   51.7   -19.5
hydrogen chloride → N=C(Cl)C[SiH3]   30.8   -3.6